Isomers by computed energy, kcal/mol (electronic energies, gas phase; best shapes found; from a machine-learned potential, ±0.6 kcal/mol)

isomer,energy
CC(=O)[C@H](F)[C@H](C)N,0
CC(=O)[C@H](F)[C@@H](C)N,0
C/C(O)=C(\F)C(C)N,9
C/C(F)=C(\O)C(C)N,10

isomer,energy
C[C@@H](F)[C@H]1CC(=O)O[SiH2]1,0
C[C@H]1[SiH2]OC(=O)[C@]1(C)F,2
C[C@]1(F)C(=O)C[C@H]1[SiH2]O,23
C[C@@]1(F)[C@H]2C[C@]1(O)O[SiH2]2,32
C[C@@]1(F)[C@@H](CC=O)[Si@@H]1O,44

isomer,energy
C=C1C(=C)[N+]([O-])=C1CC,0
C/C=C(\N=O)C1=C(C)C1,27
C=C1C/C1=C(\CC)N=O,28

isomer,energy
C/N=C(\CN)CCC(C)O,0
C[C@H](O)CC[C@@]1(CN)CN1,7
C[C@H](O)CC[C@@]1(CN)[CH-][NH2+]1,55

isomer,energy
C[Si@H]1NC[C@@H](Cl)O1,0
O=CCN[SiH2]CCl,45
ClCC1N[SiH2]CO1,47
ClC1CN[SiH2]CO1,48
OC[SiH2]N/C=C/Cl,58
ClC1C[NH2+][SiH-]CO1,84
COC(Cl)CN=[SiH2],87
Cl[C-]1C[NH2+][SiH2]CO1,119

isomer,energy
C/C=C/CC(C)(O)CC,0
CC/C=C/C(C)(O)CC,2
CC[C@H]1C[C@](C)(CC)O1,6

isomer,energy
C=NC=C=C(N)C#N,0
C=NC#CC(=N)C=N,14
N=C1CN=C=C=C1N,23
C=NC#CC(N)=C=N,29
C=NC#CC1(N)C=N1,42
NC1=C=C=NCN[C]1,53

isomer,energy
CC(C)=C(C)/C(O)=C/N,0
C=C(C)/C(C)=C(/O)CN,1
CC(C)C1(C)O/C1=C\N,21

isomer,energy
CC(C)(C#N)S/C=C(\Cl)CCl,0
CC(C)=C=NC(Cl)(C=S)CCl,29
CC(C)(Cl)C#[N+]/C(=C/[S-])CCl,34

isomer,energy
CC(=O)CCCC(C)=O,0
CC1=CCCC(C)(O)O1,3
CC/C=C(/C)OC(C)=O,4
CC(=O)CC/C=C(/C)O,7
C=C(O)CCCC(C)=O,11
C/C(O)=C/C/C=C(/C)O,22